Isomers by computed energy, kJ/mol (gas phase, no zero-point energy; best shapes found; from a machine-learned potential, ±2 kJ/mol)

CC1(Br)CCNC1=P  0
CC1(Br)CCN=C1P  8
CC(Br)CCN=C=P  74

C/C(C=O)=C(\F)C(N)N  0
CO[C@@H]1C=C(F)[C@H](N)N1  42
COC=C=C(F)C(N)N  154

N[SiH2]S/C(=C\S)CCS  0
N[SiH2]S/C(=C/S)CCS  14
SCCC1(CS)N[SiH2]S1  26
[S-][SiH2]/[NH+]=C(/CS)CCS  36

C=C(CCBr)C(=O)NO  0
C[C@@]1(C(=O)NO)C[C@@H]1Br  37
C[C@@]1(/C(O)=N\O)C[C@@H]1Br  66
CC1(CCBr)O/C1=N\O  129

CC(O)(CO)OC=N  0
CC1(O)CONCO1  165
C=NOCC(C)(O)O  166
CC(=O)CONCO  193
CC1(O)C[NH+]([O-])CO1  212

CC/C=C/C#CCN  0
NCC#CCC1CC1  42
C(/CC1CC1)=C1/CN1  79
[C-]1=C(CC2CC2)[NH2+]C1  279

CC1(F)CNCC=N1  0
C=NCC/N=C(/C)F  49
CN/C=C\N=C(/C)F  50
C=C(F)CNCC=N  97

O=CC(=O)/C=C/F  0
O=CC(C=O)=CF  8
O=C[C@@]12O[C@@H]1[C@@H]2F  230

COC1(C#N)COC(=S)N1  0
COC1(C#N)COC(S)=N1  27
COC(C#N)(CO)N=C=S  42
COC1(N=C=S)COC1=N  81

CC1=C(S)C(N)PO1  0
CC(=O)/C(S)=C(/N)P  24
C/C(O)=C(\S)C(N)=P  61
C/C(O)=C(/S)C(=N)P  80
CC(=O)C([S-])C(=[NH2+])P  112